Calculated reactions (gas phase, electronic energies; relative to separate molecules; from a machine-learned potential)

reaction, barrier (kcal/mol)
C=[N+](C)[O-].CC(=O)CC=N -> CC(=O)CC1NCN(C)O1 | 7.2 ± 0.7
C=[N+](C)[O-].CC(=O)CC=N -> CC(=O)CC(=N)CN(C)O | 39.5 ± 0.7
C=[N+](C)[O-].N=CC(F)F -> CN1CNC(C(F)F)O1 | 7.5 ± 0.6
C=[N+](C)[O-].N=CC(F)F -> CN1CC(C(F)F)NO1 | 16.2 ± 0.6
C=[N+](C)[O-].COC=N -> CO/C=N/CN(C)O | 29.4 ± 0.6
C=[N+](C)[O-].COC=N -> CN(O)CCOC=N | 47.7 ± 0.6
C=N.C=[N+](C)[O-] -> CN1CNCO1 | 10.8 ± 0.4
C=N.C=[N+](C)[O-] -> C=[NH+]CN(C)[O-] | 22.4 ± 0.5
C=N.C=[N+](C)[O-] -> C=NC.C=NO | 71.1 ± 0.5
C=[N+](C)[O-].N=Cc1ccc(F)cc1 -> CN1CNC(c2ccc(F)cc2)O1 | 13.5 ± 0.9
C=[N+](C)[O-].N=Cc1ccc(F)cc1 -> CN(O)C/N=C\c1ccc(F)cc1 | 35.2 ± 0.9
C=[N+](C)[O-].N=Cc1ccc(F)cc1 -> C/N=C/c1ccc(F)cc1.C=NO | 70.6 ± 0.9
C=[N+](C)[O-].N=CC(N)=O -> CN1CNC(C(N)=O)O1 | 4.7 ± 0.6
C=[N+](C)[O-].N=CC(N)=O -> C=NC.NC(=O)/C=[NH+]/[O-] | 65.4 ± 0.6
C=C(C)C=N.C=[N+](C)[O-] -> CN1CCC(C)(C=N)O1 | 11.9 ± 0.6
C=C(C)C=N.C=[N+](C)[O-] -> C=C(C)C1NCN(C)O1 | 13.4 ± 0.6
C=C(C)C=N.C=[N+](C)[O-] -> CN1CC(C)(C=N)CO1 | 15.1 ± 0.6
C=C(C)C=N.C=[N+](C)[O-] -> C=C(C)C(=N)CN(C)O | 38.1 ± 0.6
C=C(C)C=N.C=[N+](C)[O-] -> C=C(C)/C=N/CN(C)O | 39.5 ± 0.6
N#CC=N.O=[O+][O-] -> N#CC1NOOO1 | 13.8 ± 0.5
N#CC=N.O=[O+][O-] -> N=CC1=NOOO1 | 18.7 ± 0.5
N#CC=N.O=[O+][O-] -> N#CC#[NH+].[O-]OO | 29.5 ± 2.1
N=CCCl.O=[O+][O-] -> ClCC1NOOO1 | 13.3 ± 0.7
N=CCCl.O=[O+][O-] -> [NH+]#CCCl.[O-]OO | 28.2 ± 2.1
N=CO.O=[O+][O-] -> OC1NOOO1 | 18.9 ± 0.7
N=CO.O=[O+][O-] -> O=CNOOO | 23.9 ± 2.2
N=CO.O=[O+][O-] -> N=C(O)OOO | 36.5 ± 2.2
N=CC(N)=O.O=[O+][O-] -> NC(=O)C1NOOO1 | 11.5 ± 0.8
N=CC(N)=O.O=[O+][O-] -> N=C(OOO)C(N)=O | 25.3 ± 2.1
N=CC(N)=O.O=[O+][O-] -> N=CC(=O)NOOO | 35.3 ± 2.1
N=CC=O.O=COO -> N=CC(O)OOC=O | 24.1 ± 0.6
N=CC=O.O=COO -> O=C=CNC(O)OO | 52.7 ± 0.6
N=CC=O.O=COO -> N=C=COC(O)OO | 57.8 ± 0.6